Calculated reaction energies (electronic energies, gas phase; reactants and products apart; closed-shell steps only; ±0.6 kcal/mol)

# C=COSO.SC1=COPC1

| product | reaction energy (kcal/mol) |
|---|---|
| C[C@@H](OSO)[C@@H]1OPCC1=S | -31.0 |
| OSOCCC1OPCC1=S | -28.9 |
| C[C@@H](OSO)[C@H]1OPCC1=S | -30.3 |
| OSOCCC1OPC=C1S | -27.4 |
| C=COSO[C@@H]1OPC[C@H]1S | -18.6 |

# CC(S)C(=N)S

| product | reaction energy (kcal/mol) |
|---|---|
| CC(S)C(N)=S | -11.1 |
| C[C@@H]1S[C@]1(N)S | +4.1 |
| CC1SC1=N.S | +25.2 |
| CC(S)=C=N.S | +32.2 |
| C=CC(=N)S.S | +21.2 |
| CCS.N=C=S | +6.4 |

# C=C[C@@H](N)[C@](C)(O)OC

| product | reaction energy (kcal/mol) |
|---|---|
| C=CC(N)C(C)=O.CO | +11.5 |
| C=C/C(N)=C(\C)O.CO | +11.7 |
| C/C=C\N.C=C(O)OC | +19.6 |
| C=CCN.COC(C)=O | 0.0 |
| CO[C@]1(O)C[C@@H](C)[C@H]1N | -0.6 |

# C[C@@]1(CN)C[C@@](N)(Br)CCO1

| product | reaction energy (kcal/mol) |
|---|---|
| Br.CC1(CN)C=C(N)CCO1 | +21.3 |
| C/C(=C/N)CC(N)(Br)CCO | +12.6 |
| C/C(=C/C(N)(Br)CCO)CN | +16.0 |

# C[SiH2]N(N)CCO

| product | reaction energy (kcal/mol) |
|---|---|
| C[SiH](N)NCCO | -56.4 |
| C[SiH2]/N=C/CO.N | -14.2 |
| C=CN(N)[SiH2]C.O | +7.9 |
| C=CO.C[SiH2]NN | +17.0 |

# CNC=C=CBr.ClC1(Cl)C2CN21

| product | reaction energy (kcal/mol) |
|---|---|
| CN/C=C(/[C@H](Cl)Br)[C@H]1CN=C1Cl | -66.7 |
| CN[C@@H](/C=C/Br)[C@]12CN1C2(Cl)Cl | -36.0 |